FCCl with 6 partners: lowest computed barriers found (gas phase, no zero-point energy; reactants and products apart; closed-shell steps only; from a machine-learned potential, ±1.5 kJ/mol)

| partner | products | barrier (kJ/mol) | reaction energy (kJ/mol) |
|---|---|---|---|
| hydrazine | Cl.NNCF | 207 | -18 |
| hydroxylamine | Cl.NOCF | 226 | -28 |
| methanol | COCF.Cl | 232 | -27 |
| hydrogen fluoride | Cl.FCF | 245 | -4 |
| nitric acid | Cl.O=[N+]([O-])OCF | 258 | -8 |
| methanethiol | CSCCl.F | 297 | -49 |